[R]C(Br)CCCl (loss of hydrogen bromide): calculated barriers against R (electronic energies, gas phase; products apart; closed-shell steps only; lowest routes found; machine-learned potential, ±0.6 kcal/mol)

R = 2-oxopropyl: CC(=O)CC(Br)CCCl → Br.CC(=O)C/C=C/CCl

| R | barrier relative to R = H (kcal/mol) | reaction energy (kcal/mol) |
|---|---|---|
| 2-oxopropyl | -7.4 | 22.1 |
| carbamoyl | -4.2 | 19.9 |
| H | 0.0 | 22.7 |
| isopropyl | -9.7 | 21.6 |
| 4-chlorophenyl | -10.4 | 19.4 |
| dihydroxyboryl | -5.8 | 21.6 |
(R = H: 60.8 kcal/mol)